Computed reactions and their energies (gas phase, electronic energies; relative to separate molecules; products apart, ions in contact; closed-shell steps only; machine-learned potential)

reactant: ClC[O+:1]([c:2]1ccccc1)[BH3-:3]
product: ClC[O:1][BH2:3].c1cc[cH:2]cc1
bonds: broken O1–C2, B3–H4; formed C2–H4
reaction energy: -33.4 ± 0.7 kcal/mol

reactant: [BH3-][O+:2](c1cccc[cH:3]1)[CH2:1]Cl
product: [BH3-]/[O+:2]=C1\C=CC=C[CH:3]1[CH2:1]Cl
bonds: broken C1–O2; formed C1–C3
reaction energy: +2.5 ± 0.7 kcal/mol

reactant: [BH3-][O+:3]([CH2:1][Cl:2])[c:4]1ccccc1
product: [BH3-][O+:3]=[CH2:1].c1cc[c:4]([Cl:2])cc1
bonds: broken C1–Cl2, O3–C4; formed Cl2–C4
reaction energy: +11.5 ± 0.7 kcal/mol

reactant: CSN(C)[CH2:4][F:5].O=[C:1]1[N:2]2C[P:3]12
product: CSN(C)[CH2:4][P:3](C[N:2]=[C:1]=O)[F:5]
bonds: broken C1–P3, N2–P3, C4–F5; formed P3–C4, P3–F5
reaction energy: -65.3 ± 0.8 kcal/mol

reactant: N#CC1CC([OH:1])=C1C=[O:2]
product: N#CC1CC(=[O:1])/C1=C\[OH:2]
bonds: broken O1–H3; formed O2–H3
reaction energy: -3.2 ± 0.6 kcal/mol

reactant: N#C[CH:1]1C(C=O)=C(O)[CH2:2]1
product: N#C/[CH:1]=C(\C=O)C(O)=[CH2:2]
bonds: broken C1–C2
reaction energy: -1.1 ± 0.6 kcal/mol

reactant: N#C[CH:1]1C[C:2](O)=C1C=[O:3]
product: N#C[C@@:1]12C[C@:2]1(O)/C2=C/[OH:3]
bonds: broken C1–H4; formed C1–C2, O3–H4
reaction energy: +46.3 ± 0.6 kcal/mol

reactant: N#CC1C(C=O)=[C:2]([OH:3])[CH2:1]1
product: N#CC(C(C=O)=[C:2]=[O:3])[CH3:1]
bonds: broken C1–C2, O3–H4; formed C1–H4
reaction energy: -8.7 ± 0.6 kcal/mol

reactant: O=[CH:4][C:3]1=C(O)C[CH:2]1C#[N:1]
product: O=[C:4]=[C:3]=C(O)C[CH:2]=C=[NH:1]
bonds: broken C2–C3, C4–H5; formed N1–H5
reaction energy: +30.2 ± 0.6 kcal/mol

reactant: C[C:4]1=C([CH3:3])NO1.N[C:2](C(=O)F)=[NH:1]
product: C[C:4]1([C:2](N)(C(=O)F)[NH2:1])ONC1=[CH2:3]
bonds: broken C3–H5; formed N1–H5, C2–C4
reaction energy: -11.6 ± 0.8 kcal/mol

reactant: C[C:3]1=C([CH3:4])ON1.N=C(N)[C:1](F)=[O:2]
product: C[C@:3]1([O:2][C@H:1](F)C(=N)N)NOC1=[CH2:4]
bonds: broken C4–H5; formed C1–H5, O2–C3
reaction energy: -0.3 ± 0.8 kcal/mol

reactant: C=NO[C:1](=O)/[N:2]=[N:3]\[C:4](N)=[NH:5]
product: C=NO[C:1](=O)[NH:5][C:4]N.[N:2]#[N:3]
bonds: broken C1–N2, N3–C4; formed C1–N5
reaction energy: -36.1 ± 0.7 kcal/mol

reactant: N=C(N)/N=N\C([O:3][N:2]=[CH2:1])=[O:4]
product: N=C(N)/N=N\C(=[O:3])[OH:4].[CH:1]#[N:2]
bonds: broken C1–H5, N2–O3; formed O4–H5
reaction energy: -32.6 ± 0.7 kcal/mol

reactant: C=NO[C:1](/N=N\C(=N)[NH2:3])=[O:2]
product: C=NO[C:1]1([OH:2])N=NC(=N)[NH:3]1
bonds: broken N3–H4; formed C1–N3, O2–H4
reaction energy: -11.7 ± 0.7 kcal/mol

reactant: N=C(N)/[N:4]=N\[C:3](=O)[O:2]N=[CH2:1]
product: N=C(N)[N:4](N=[C:3]=O)[CH2:1]N=[O:2]
bonds: broken O2–C3; formed C1–N4
reaction energy: +1.1 ± 0.7 kcal/mol

reactant: C=NOC(/N=[N:2]\C(=N)[NH2:3])=[O:1]
product: C=NO/C(=N/[N:2]1C(=N)[NH:3]1)[OH:1]
bonds: broken N3–H4; formed O1–H4, N2–N3
reaction energy: +43.9 ± 0.7 kcal/mol

reactant: Cl[CH:6]1[N:3]([CH:2]=[O:1])[S:4][CH2:5]1
product: Cl[CH:6]=[CH2:5].[O:1]1[CH:2]2[N:3]=[S:4]12
bonds: broken N3–C6, S4–C5; formed O1–S4, C2–S4
reaction energy: +43.9 ± 0.5 kcal/mol

reactant: ClC1C[S:3][N:2]1C=[O:1]
product: ClC1C[S:3][O:1]C=[N:2]1
bonds: broken N2–S3; formed O1–S3
reaction energy: -1.3 ± 0.5 kcal/mol

reactant: O=C[N:1]1[S:2][CH2:3][CH:4]1Cl
product: Cl[CH:4]=[CH2:3].O=C[N:1]=[S:2]
bonds: broken N1–C4, S2–C3
reaction energy: +44.3 ± 2.1 kcal/mol

reactant: CO/[C:1](O)=C(/F)[O:2][CH2:3][OH:4]
product: CO[CH:1](O)C(F)=[O:2].[CH2:3]=[O:4]
bonds: broken O2–C3, O4–H5; formed C1–H5
reaction energy: -10.2 ± 0.7 kcal/mol

reactant: C[O:1]/[C:2](=C(/F)OCO)[OH:3]
product: C[OH:1].OCOC(F)=[C:2]=[O:3]
bonds: broken O1–C2, O3–H4; formed O1–H4
reaction energy: +30.4 ± 0.6 kcal/mol

reactant: CO/C(O)=C(/F)[O:1][CH2:2][OH:3]
product: CO/C(O)=C(/F)[OH:1].[CH2:2]=[O:3]
bonds: broken O1–C2, O3–H4; formed O1–H4
reaction energy: +19.9 ± 0.6 kcal/mol

reactant: C/C=N/C=C(/CO)[CH:1](N)[Br:2]
product: C/C=N/C=C(/CO)[CH:1]=[NH2+].[Br-:2]
bonds: broken C1–Br2
reaction energy: +9.3 ± 0.7 kcal/mol

reactant: C/[CH:1]=N/C=C(/CO)[CH:2]([NH2:3])[Br:4]
product: C[CH:1]1N=CC(CO)=[CH:2][NH:3]1.[BrH:4]
bonds: broken C2–Br4, N3–H5; formed C1–N3, Br4–H5
reaction energy: +5.8 ± 0.7 kcal/mol

reactant: C/[CH:1]=N/C=C(\C(N)Br)[CH2:2][OH:3]
product: C[C@H:1](/N=C/C([C@H](N)Br)=[CH2:2])[OH:3]
bonds: broken C2–O3; formed C1–O3
reaction energy: -1.8 ± 0.7 kcal/mol

reactant: C=C1C(=[O:1])[CH2:2][C@H:3]2[C@]1(C)[NH:4]2
product: C=C(C([OH:1])=[CH2:2])C1(C)[CH:3]=[N:4]1
bonds: broken C2–C3, N4–H5; formed O1–H5
reaction energy: +38.2 ± 0.6 kcal/mol

reactant: C=C1C(=O)C[C@@H:1]2[NH:2][C@:3]12C
product: C=C1C(=O)C[CH2:1][N:2]=[C:3]1C
bonds: broken C1–C3, N2–H4; formed C1–H4
reaction energy: -13.9 ± 0.6 kcal/mol

reactant: C[C@:4]12N[C@H:3]1[CH2:2]C(=O)C2=[CH2:1]
product: C[c:4]1[nH][cH:3][cH:2]c(=O)c1[CH3:1]
bonds: broken C2–H5, C3–C4; formed C1–H5
reaction energy: -34.2 ± 0.6 kcal/mol

reactant: C[C@]12[C@H](CC(=O)[C:2]1=[CH2:1])[NH:3]2
product: C[C@]12[C@@H]3CC(=O)[C@@:2]1([CH3:1])[N:3]32
bonds: broken N3–H4; formed C1–H4, C2–N3
reaction energy: +8.8 ± 0.6 kcal/mol

reactant: C=[C:1]1C(=O)C[C@@H]2[NH:2][C@@:3]21C
product: C=[CH:1]C(=O)CC1[N:2]=[C:3]1C
bonds: broken C1–C3, N2–H4; formed C1–H4
reaction energy: +25.0 ± 0.6 kcal/mol

reactant: N/C(C(Br)=[CH2:1])=[CH:2]/Cl
product: NC1=C(Br)[CH2:1][CH:2]1Cl
bonds: formed C1–C2
reaction energy: -2.2 ± 0.5 kcal/mol

reactant: Cl/[CH:5]=C(\[C:2](=[CH2:1])[Br:3])[NH2:4]
product: Cl[CH2:5]C([C:2]#[CH:1])=[NH:4].[BrH:3]
bonds: broken C1–H6, C2–Br3, N4–H7; formed Br3–H7, C5–H6
reaction energy: +28.9 ± 0.5 kcal/mol

reactant: N/C(=C/Cl)[C:2](=[CH2:1])[Br:3]
product: N/C(=C/Cl)[C:2]#[CH:1].[BrH:3]
bonds: broken C1–H4, C2–Br3; formed Br3–H4
reaction energy: +31.2 ± 0.5 kcal/mol

reactant: N/C(=C/Cl)[C:2](=[CH2:1])[Br:3]
product: NC(=C/Cl)/[CH:2]=[CH:1]\[Br:3]
bonds: broken C1–H4, C2–Br3; formed C1–Br3, C2–H4
reaction energy: -0.7 ± 0.5 kcal/mol

reactant: CC(/C(C)=C(/S)[OH:2])=[CH2:1]
product: CC(=C(C)[CH3:1])C(S)=[O:2]
bonds: broken O2–H3; formed C1–H3
reaction energy: -15.4 ± 0.6 kcal/mol

reactant: C=C(C)/C(C)=[C:1](\[OH:2])[SH:3]
product: C=C(C)C(C)=[C:1]=[S:3].[OH2:2]
bonds: broken C1–O2, S3–H4; formed O2–H4
reaction energy: +13.0 ± 0.6 kcal/mol

reactant: C=C(C)/[C:1](C)=C(\O)[SH:2]
product: C=C(C)[CH:1](C)C(O)=[S:2]
bonds: broken S2–H3; formed C1–H3
reaction energy: -11.7 ± 0.6 kcal/mol

reactant: CC(/C(C)=[C:2](\O)S)=[CH2:1]
product: CC1=C(C)[C:2](O)(S)[CH2:1]1
bonds: formed C1–C2
reaction energy: +4.8 ± 0.6 kcal/mol

reactant: C=C(C)/C(C)=[C:1](\[OH:2])[SH:3]
product: C=C(C)C(C)=[C:1]=[O:2].[SH2:3]
bonds: broken C1–S3, O2–H4; formed S3–H4
reaction energy: +12.2 ± 0.6 kcal/mol

reactant: C=C(N(C)CC)[PH:1]O/C=[CH:2]/O
product: C=C(N(C)CC)[P-:1]/[O+]=C\[CH2:2]O
bonds: broken P1–H3; formed C2–H3
reaction energy: +28.7 ± 2.1 kcal/mol

reactant: C=C(N(C)CC)[PH:1]O/[CH:2]=C/O
product: C=C(N(C)CC)[P-:1]O[CH2:2]C=[OH+]
bonds: broken P1–H3; formed C2–H3
reaction energy: +33.7 ± 2.1 kcal/mol

reactant: C[N:2](C(PO/C=C/O)=[CH2:1])[CH2:3][CH3:4]
product: C/[N:2]=C(\PO/C=C/O)[CH3:1].[CH2:3]=[CH2:4]
bonds: broken N2–C3, C4–H5; formed C1–H5
reaction energy: +18.4 ± 0.8 kcal/mol

reactant: C[N:2](C(PO/C=C/O)=[CH2:1])[CH2:3][CH3:4]
product: C/[N:2]=C(/PO/C=C/O)[CH3:1].[CH2:3]=[CH2:4]
bonds: broken N2–C3, C4–H5; formed C1–H5
reaction energy: +18.1 ± 0.8 kcal/mol